Calculated barriers (electronic energies, gas phase; relative to separate molecules; closed-shell steps only; machine-learned potential)

reaction, barrier (kcal/mol)
C=COC.CC(C)(C)/C=C/C=O>>CO[C@H](C)[C@@H](C=C=O)C(C)(C)C,54.7 ± 0.6
N.O=C/C=C/C1CO1>>N[C@H](/C=C\O)[C@H]1CO1,22.1 ± 0.6
N.O=C/C=C/C1CO1>>N[C@H](O)/C=C/[C@H]1CO1,34.8 ± 0.6
N.O=C/C=C/C1CO1>>N[C@H](/C=C/O)[C@@H]1CO1,55.2 ± 0.6
C[C@]1(SCl)C[C@]12SCO[C@H]2F>>CC(CC1=C(F)OCS1)SCl,73.9 ± 2.1
C[C@]1(SCl)C[C@]12SCO[C@H]2F>>C=C1C[C@]12SCO[C@H]2F.SCl,79.8 ± 2.1
O=C1CNCC1O>>C=NC/C(O)=C/O,61.1 ± 2.1
O=C1CNCC1O>>C=NCC(=O)CO,62.7 ± 0.5
O=C1CNCC1O>>O.O=C1C=CNC1,73.9 ± 0.5
O=C1CNCC1O>>CNCC=O.[C-]#[O+],77.3 ± 0.5
O=C1CNCC1O>>OC1=CNCC1O,78.1 ± 0.5
O=C1CNCC1O>>O[C@H]1CN2C[C@]12O,81.4 ± 0.5
O=C1CNCC1O>>OC1=C(O)CNC1,88.1 ± 0.5
O=C1CNCC1O>>C=NCC(O)C=O,90.5 ± 2.1